Loss of ammonia, calculated (gas phase, electronic energies; products apart; closed-shell steps only; from a machine-learned potential, ±0.02 eV)

(reaction energy, barrier; eV)
- CNC(N)C(C)(C)NP → C/N=C/C(C)(C)NP.N: 0.47, 2.56
- CC#CC(C)(N)C=C(C)C → C=C=C=C(C)C=C(C)C.N: 0.82, 2.69
- NC1(F)CNPN1 → FC1=NPNC1.N: 0.78, 2.38
- C[C@@H]1C[C@@]12N[C@@H]2N → C[C@@H]1C[C@]12C=N2.N: 1.25, 2.54
- C[C@@H]1C(=O)C[C@H]1N → CC1=CCC1=O.N: 0.65, 2.43
- C=C1POCC(N)C1=C=N → C=C1POCC=C1C#N.N: -0.52, 1.35